Computed reactions, easiest found (gas phase, electronic energies; reactants and products apart)

# [BH3-]/[O+]=C(C)/C=C/CC(=O)O

| product | barrier (eV) | reaction energy (eV) | kind |
|---|---|---|---|
| BOC(C)/C=C/CC(=O)O | 0.71 ± 0.03 | -1.34 ± 0.03 | [1,3] hydrogen shift |

# N#CC1(Cl)CC=CON1

| product | barrier (eV) | reaction energy (eV) | kind |
|---|---|---|---|
| C=CC=O.N#CC(=N)Cl | 1.32 ± 0.03 | -0.47 ± 0.03 | retro-[4+2] cycloaddition |
| Cl.N#CC1=NOC=CC1 | 1.49 ± 0.03 | +0.20 ± 0.03 | loss of hydrogen chloride |
| N#C/C(Cl)=C\C=C/ON | 2.98 ± 0.09 | +0.38 ± 0.03 |  |

# C/C(N)=C(\S)Br.N=CC#CSN

| product | barrier (eV) | reaction energy (eV) | kind |
|---|---|---|---|
| CC(N)(C(=S)Br)/C(C=N)=C/SN | 0.56 ± 0.04 | -1.66 ± 0.04 | addition |
| CC(N)(C(=S)Br)/C(=C/C=N)SN | 0.70 ± 0.04 | -1.42 ± 0.04 | addition |
| C=C(N)[C@](S)(Br)[C@@H](N)C#CSN | 1.37 ± 0.04 | -0.50 ± 0.04 | addition |

# OC(F)(CCl)NS

| product | barrier (eV) | reaction energy (eV) | kind |
|---|---|---|---|
| F.O=C(CCl)NS | 1.43 ± 0.02 | +0.04 ± 0.02 | loss of hydrogen fluoride |
| F.O/C(CCl)=N\S | 1.63 ± 0.02 | +0.48 ± 0.02 | loss of hydrogen fluoride |
| NS.O=C(F)CCl | 1.83 ± 0.02 | +0.49 ± 0.02 |  |
| F/C(CCl)=N/S.O | 2.73 ± 0.02 | +0.85 ± 0.02 | loss of water |